Easiest reactions found, calculated (gas phase, electronic energies; relative to separate molecules; products apart, ions in contact; closed-shell steps only; machine-learned potential)

reactant: C=C(C)[C@](N)(C(=C)Cl)[C@@H]1CS1
product: C=C(C)C(N)(/C=C/S)C(=C)Cl
reaction energy: 26 ± 3 kJ/mol
barrier: 259 ± 9 kJ/mol

reactant: C=C(C)[C@](N)(C(=C)Cl)[C@@H]1CS1
product: C=C1CC[C@@H](Cl)[C@]1(N)[C@@H]1CS1
reaction energy: -69 ± 3 kJ/mol
barrier: 327 ± 9 kJ/mol


reactant: C=C(N)NO.C[SiH2]C#CO
product: C[SiH2]C(=C=O)C(C)(N)NO
reaction energy: -220 ± 3 kJ/mol
barrier: -9 ± 3 kJ/mol

reactant: C=C(N)NO.C[SiH2]C#CO
product: C/C(N)=[NH+]\O.C[SiH2]C#C[O-]
reaction energy: -53 ± 3 kJ/mol
barrier: -9 ± 3 kJ/mol

reactant: C=C(N)NO.C[SiH2]C#CO
product: C[SiH2]/C=C(\O)CC(=N)NO
reaction energy: -217 ± 3 kJ/mol
barrier: 105 ± 3 kJ/mol

reactant: C=C(N)NO.C[SiH2]C#CO
product: C[SiH]=C=C(O)CC(N)NO
reaction energy: -52 ± 3 kJ/mol
barrier: 148 ± 3 kJ/mol

reactant: C=C(N)NO.C[SiH2]C#CO
product: C=C(NO)N/C(O)=C/[SiH2]C
reaction energy: -171 ± 3 kJ/mol
barrier: 165 ± 3 kJ/mol

reactant: C=C(N)NO.C[SiH2]C#CO
product: C[SiH]=C=C(O)C(C)(N)NO
reaction energy: -56 ± 3 kJ/mol
barrier: 179 ± 3 kJ/mol


reactant: CC[C@H]1C[C@H](CC)C(=C=O)O1
product: CC/C=C\C(CC)C(O)=C=O
reaction energy: 43 ± 2 kJ/mol
barrier: 299 ± 9 kJ/mol


reactant: C=C[C@H]1[C@@](C)(O)[C@@]1(N)C=S
product: C=C/C=C(/N)C(C)(O)C=S
reaction energy: -44 ± 3 kJ/mol
barrier: 198 ± 9 kJ/mol


reactant: CC(N)(F)C=N.N=C1C=C[SiH2]1
product: CC(F)(C=N)N[SiH2]/C=C\C=N
reaction energy: -161 ± 3 kJ/mol
barrier: 211 ± 3 kJ/mol


reactant: C=NC(CN)C(=C)O
product: C=C1OCNC1CN
reaction energy: -33 ± 2 kJ/mol
barrier: 155 ± 2 kJ/mol

reactant: C=NC(CN)C(=C)O
product: C=N.C=N/C=C(/C)O
reaction energy: 69 ± 2 kJ/mol
barrier: 217 ± 2 kJ/mol

reactant: C=NC(CN)C(=C)O
product: C/N=C/CN.C=C=O
reaction energy: 72 ± 2 kJ/mol
barrier: 243 ± 2 kJ/mol

reactant: C=NC(CN)C(=C)O
product: C=NC(CN)C(C)=O
reaction energy: -35 ± 2 kJ/mol
barrier: 267 ± 2 kJ/mol

reactant: C=NC(CN)C(=C)O
product: NCC1=NCCC1O
reaction energy: -76 ± 2 kJ/mol
barrier: 309 ± 2 kJ/mol